Computed reactant, transition state and product (gas phase, no zero-point energy; machine-learned potential, ±0.03 eV)

C[C@@H](S)/C(=C(/N)O)[C@@](C)(N)S → C/C(N)=C(/C(=N)O)C(C)S.S (loss of hydrogen sulfide)

Reactant (Å):
C -2.065 -1.059 -0.795
C -1.179 0.180 -0.827
S -2.161 1.736 -0.813
C -0.111 0.237 0.255
C -0.490 0.228 1.548
N 0.255 0.105 2.719
O -1.826 0.312 1.827
C 1.302 0.271 -0.318
C 1.643 -1.063 -0.979
N 1.338 1.309 -1.331
S 2.691 0.652 0.875
H -2.680 -1.083 0.099
H -1.444 -1.957 -0.821
H -2.722 -1.071 -1.664
H -0.654 0.213 -1.776
H -2.480 1.718 -2.112
H 1.246 0.210 2.560
H -0.047 0.784 3.405
H -1.974 -0.151 2.658
H 2.616 -1.005 -1.468
H 0.891 -1.304 -1.728
H 1.668 -1.860 -0.238
H 0.993 2.189 -0.971
H 2.279 1.439 -1.681
H 2.962 -0.597 1.279

Transition state (Å), 0.99 eV above it:
C -2.408 -1.062 -0.846
C -1.363 0.034 -0.991
S -2.111 1.712 -1.109
C -0.298 0.100 0.087
C -0.574 0.135 1.412
N 0.308 0.057 2.451
O -1.878 0.196 1.787
C 1.057 0.240 -0.485
C 1.722 -0.934 -1.122
N 1.459 1.444 -0.786
S 3.213 0.507 1.252
H -3.009 -0.914 0.045
H -1.915 -2.034 -0.784
H -3.066 -1.061 -1.713
H -0.849 -0.113 -1.942
H -2.647 1.575 -2.330
H 1.304 0.118 2.181
H 0.087 0.680 3.213
H -1.939 -0.164 2.678
H 2.723 -0.692 -1.464
H 1.100 -1.251 -1.965
H 1.777 -1.748 -0.407
H 0.953 2.234 -0.419
H 2.407 1.588 -1.108
H 3.993 -0.214 2.069

Product (Å), at -0.39 eV:
C -1.937 -1.441 -0.100
C -1.191 -0.363 -0.877
S -2.340 0.809 -1.709
C -0.165 0.426 -0.098
C -0.465 0.946 1.224
N 0.441 1.354 2.045
O -1.794 0.972 1.499
C 1.055 0.694 -0.680
C 1.367 0.278 -2.090
N 2.055 1.346 -0.057
S 1.751 -2.014 1.511
H -2.615 -1.013 0.632
H -1.223 -2.086 0.413
H -2.518 -2.052 -0.791
H -0.659 -0.866 -1.679
H -3.021 -0.109 -2.410
H 1.508 -0.770 1.952
H 0.041 1.729 2.901
H -1.915 1.307 2.393
H 2.252 0.800 -2.448
H 0.542 0.504 -2.761
H 1.569 -0.793 -2.134
H 1.934 1.594 0.917
H 2.910 1.520 -0.545
H 2.466 -2.338 2.593

Changing bonds at start, saddle and product (Å; atoms numbered as listed): N6–H17 1.01, 1.03, 2.38; C8–S11 1.87, 2.78, 3.55; S11–H17 2.26, 2.16, 1.34